Computed reactions and barriers (electronic energies, gas phase; products apart)

C[C:1]1([SiH3])CC[N:2]1[NH2:3]>>C[CH:1]([SiH3])CC[N:2]=[NH:3]
broken C1–N2, N3–H4; formed C1–H4
reaction energy -10.5 ± 0.5 kcal/mol, Ea = 41.4 ± 2.1 kcal/mol

C[C:1]1([SiH3:2])CC[N:3]1[NH2:4]>>C[C:1]1=[N:3]CC1.[SiH3:2][NH2:4]
broken C1–Si2, N3–N4; formed Si2–N4
reaction energy -24.0 ± 0.5 kcal/mol, Ea = 43.9 ± 0.5 kcal/mol

C[C:1]1([SiH3])[CH2:2][CH2:3][N:4]1N>>C/[C:1]([SiH3])=[N:4]/N.[CH2:2]=[CH2:3]
broken C1–C2, C3–N4
reaction energy +9.5 ± 0.5 kcal/mol, Ea = 50.7 ± 2.1 kcal/mol

CC1([SiH3])C[CH2:1][N:2]1[NH2:3]>>CC1([SiH3])C[CH:1]=[N:2]1.[NH3:3]
broken C1–H4, N2–N3; formed N3–H4
reaction energy -7.9 ± 0.5 kcal/mol, Ea = 74.9 ± 0.5 kcal/mol